Substituent effects on [R]c1ccco1 with furan (addition), calculated (gas phase, electronic energies; relative to separate molecules; lowest routes found)

R = formyl: O=Cc1ccco1.c1ccoc1 → O=Cc1ccc(C2C=CCO2)o1

barrier, reaction energy (kcal/mol)
R = formyl, 50.7 ± 0.5, -5.2 ± 0.5
R = ethynyl, 51.1 ± 0.5, -5.2 ± 0.5
R = trifluoromethyl, 51.8 ± 1.0, -5.2 ± 1.0
R = 2-furyl, 52.2 ± 0.6, -5.3 ± 0.6
R = H, 52.5 ± 0.4, -4.6 ± 0.4